Loss of nitrogen, calculated (electronic energies, gas phase; products apart; closed-shell steps only; from a machine-learned potential)

barrier, reaction energy in kcal/mol
N#CC(CS)N=N | N#N.N=C=CCS | 16.4 ± 0.5 | -31.3 ± 0.5
CC1(CCl)N=NCCC1=O | C=C/C(O)=C(/C)CCl.N#N | 74.5 ± 0.7 | -31.7 ± 0.7
BOC1(C=C)CN=C=C1N=N | BOC1(C=C)C=C=NC1.N#N | 68.2 ± 2.2 | -43.9 ± 2.2
C1=NCC=NN=1 | N#N.[C-]#[N+]C=C | 57.8 ± 0.6 | -65.3 ± 0.4